Calculated reactions, lowest barriers found (gas phase, electronic energies; products apart, ions in contact; closed-shell steps only; from a machine-learned potential)

reaction, barrier, reaction energy (kcal/mol)
COCOC(/C=C\Cl)=[O+]\C>>C=O.COC(/C=C\Cl)=[O+]\C,67 ± 1,14 ± 1
COCOC(/C=C\Cl)=[O+]\C>>CO/C(=C\CCl)O/C=[O+]\C,97 ± 2,14 ± 1
C#CC(C)(C)C(=O)NC>>C#CC(C)(C)/C(O)=N\C,49 ± 1,19 ± 1
C#CC(C)(C)C(=O)NC>>C=C=C(C)C.CN=C=O,57 ± 1,18 ± 1
C#CC(C)(C)C(=O)NC>>C#CC(C)C.CN=C=O,88 ± 1,20 ± 1
[BH3-]O/C(C)=[O+]\CCCO>>BOC(=C)OCCCO.[H][H],39 ± 1,18 ± 1
[BH3-]O/C(C)=[O+]\CCCO>>BOC(C)=O.CCCO,54 ± 1,-25 ± 1
[BH3-]O/C(C)=[O+]\CCCO>>O.[BH3-]O/C(C)=[O+]\CC=C,72 ± 1,14 ± 1
CC/C(Cl)=C/F>>CC=C=CF.Cl,79 ± 1,32 ± 1
CC/C(Cl)=C/F>>FCC1(Cl)CC1,79 ± 2,7 ± 1
CC/C(Cl)=C/F>>C[C@H]1[C@H](F)[C@H]1Cl,83 ± 1,9 ± 1
CC/C(Cl)=C/F>>CC/C=C(/F)Cl,107 ± 1,0 ± 1